Isomers by computed energy, kJ/mol (gas phase, electronic energies; best shapes found)

isomer,energy
N#CC(F)C([O-])(F)F,0
N#C[CH-]OC(F)(F)F,135 ± 2
[NH-]C#COC(F)(F)F,271 ± 2

---

isomer,energy
C=CC[C+](C)C,0
[CH2+]C1[C@@H](C)[C@@H]1C,15 ± 1
[CH2+]/C=C/C(C)C,17 ± 1
[CH2+]/C=C/CCC,24 ± 1
C=CCC[CH+]C,62 ± 1

---

isomer,energy
O=c1ccoc(O)c1,0
O=C1OC[C@@H]2C(=O)[C@H]12,95 ± 2
O=C[C@@H]1C(=O)[C@@H]1C=O,184 ± 2
O=C1C2=C(O)OCC12,257 ± 2

---

isomer,energy
C[C@@H](N)[C@@H]1OC(=O)CC1=O,0
C[C@@H](N)[C@@H]1OC(O)=CC1=O,42 ± 3
C[C@H]1N[C@]2(O)CC(=O)[C@H]1O2,51 ± 3
C[C@@H](N)[C@H](O)C(=O)C=C=O,79 ± 3
CC(N)c1oc(O)cc1O,87 ± 3
C[C@@H](N)[C@H]1O/C1=C/C(=O)O,135 ± 3
C[C@@H](N)[C@@H]1OC(O)=C=C1O,232 ± 3